Calculated reactions (gas phase, no zero-point energy; reactants and products apart; from a machine-learned potential)

CC(=O)OCOC(=O)O[CH3:1].[O+](=[O:2])[O-:3] → CC(=O)OCOC(=O)O[CH2:1][O:2]O[OH:3] (addition): broken C1–H4; formed C1–O2, H4–O3; reaction energy -213 ± 2 kJ/mol   activation energy 114 ± 9 kJ/mol

COC(=O)O[CH2:1]OC(C)=O.[O+](=[O:2])[O-:3] → COC(=O)O[CH:1](OC(C)=O)[O:2]O[OH:3] (addition): broken C1–H4; formed C1–O2, H4–O3; reaction energy -202 ± 2 kJ/mol   activation energy 119 ± 9 kJ/mol

* * *

COC(=O)OCC[CH:1]=[CH2:2].[O+](=[O:3])[O-:4] → COC(=O)OCC[CH:1]1[CH2:2][O:4]O[O:3]1 ([3+2] cycloaddition): formed C1–O3, C2–O4; reaction energy -238 ± 2 kJ/mol   activation energy 16 ± 2 kJ/mol

* * *

COC(=O)O[CH2:1]OC.[O+](=[O:2])[O-:3] → COC(=O)O[CH:1](OC)[O:2]O[OH:3] (addition): broken C1–H4; formed C1–O2, H4–O3; reaction energy -212 ± 2 kJ/mol   activation energy 93 ± 9 kJ/mol

* * *

COC(=O)O[CH2:1]CCO.[O+](=[O:2])[O-:3] → COC(=O)O[CH:1](CCO)[O:2]O[OH:3] (addition): broken C1–H4; formed C1–O2, H4–O3; reaction energy -208 ± 2 kJ/mol   activation energy 99 ± 9 kJ/mol

COC(=O)OC[CH2:1]CO.[O+](=[O:2])[O-:3] → COC(=O)OC[CH:1](CO)[O:2]O[OH:3] (addition): broken C1–H4; formed C1–O2, H4–O3; reaction energy -188 ± 2 kJ/mol   activation energy 117 ± 9 kJ/mol

O=C(OCCCO)O[CH3:1].[O+](=[O:2])[O-:3] → O=C(OCCCO)O[CH2:1][O:2]O[OH:3] (addition): broken C1–H4; formed C1–O2, H4–O3; reaction energy -203 ± 2 kJ/mol   activation energy 125 ± 9 kJ/mol

COC(=O)OCCC[OH:1].[O+](=[O:2])[O-:3] → COC(=O)OCCC[O:1][O:2]O[OH:3] (addition): broken O1–H4; formed O1–O2, H4–O3; reaction energy +18 ± 2 kJ/mol   activation energy 129 ± 9 kJ/mol

* * *

COC(=O)OC[CH2:1]OC.[O+](=[O:2])[O-:3] → COC(=O)OC[CH:1](OC)[O:2]O[OH:3] (addition): broken C1–H4; formed C1–O2, H4–O3; reaction energy -214 ± 2 kJ/mol   activation energy 80 ± 9 kJ/mol

COC(=O)OCCO[CH3:1].[O+](=[O:2])[O-:3] → COC(=O)OCCO[CH2:1][O:2]O[OH:3] (addition): broken C1–H4; formed C1–O2, H4–O3; reaction energy -210 ± 2 kJ/mol   activation energy 92 ± 9 kJ/mol

* * *

COC(=O)CO[C:1](=O)[O:2]C.c1ccc([OH:3])cc1 → COC(=O)CO[C:1](=O)[O:3]c1ccccc1.C[OH:2] (exchange): broken C1–O2, O3–H4; formed C1–O3, O2–H4; reaction energy +30 ± 3 kJ/mol   activation energy 210 ± 3 kJ/mol